Calculated reaction energies (gas phase, no zero-point energy; relative to separate molecules; ±0.7 kcal/mol)

Reactions of CC(C)C(=N)C1=NN1

| product | reaction energy (kcal/mol) |
|---|---|
| CC(C)C(=N)N=C=N | -53.3 |
| CC(C)/N=C(/[NH-])C#[NH+] | 5.9 |
| CC(C)C(=N)C1N=N1 | -17.0 |

* * *

Reactions of C=CC1N[SiH2]1.CNC=C(C)C

| product | reaction energy (kcal/mol) |
|---|---|
| C/N=C/C(C)(C)CCC1N[SiH2]1 | -26.6 |
| C=C(C)[C@@H](NC)[C@@H](C)[C@@H]1N[SiH2]1 | -21.4 |
| C=C[C@@H]1[SiH2]N1[C@H](NC)C(C)C | -18.2 |